Calculated reactions (gas phase, electronic energies; relative to separate molecules; closed-shell steps only)

reaction, barrier (kJ/mol)
CCC1CCCS1 -> C/C=C\CCCS | 307 ± 2
CCC1CCCS1 -> CC/C=C/CCS | 319 ± 9
CCC1CCCS1 -> CC/C=C\CCS | 330 ± 9
CCC1CCCS1 -> C=CCC(S)CC | 331 ± 9
CCC1CCCS1 -> CC1CCCSC1 | 402 ± 2
C[OH+]CCC=O -> CC[O+](C)C=O | 300 ± 1
O=C1CC2=C(C2)O1 -> C=C1C=CC(=O)O1 | 203 ± 1
O=C1CC2=C(C2)O1 -> O=C/C=C1/CC1=O | 245 ± 1
C=C/N=C(\CC)CO -> CCC1(CO)CC=N1 | 180 ± 2
C=C/N=C(\CC)CO -> C=CN/C(=C/O)CC | 283 ± 2
CSC(O)=C(O)O -> CSC(O)=C=O.O | 225 ± 2
CSC(O)=C(O)O -> C.O=C(O)C(O)=S | 225 ± 2
CSC(O)=C(O)O -> C[SH+]C([O-])=C(O)O | 227 ± 2
CC(F)/N=C/Cl.CCC(Br)N=O -> CC/C(Br)=N/O[C@H](Cl)N[C@@H](C)F | 111 ± 4
COCNC(C)C(C)C -> C=NC(C)C(C)C.CO | 234 ± 3
COCNC(C)C(C)C -> C=O.CNC(C)C(C)C | 311 ± 3
COCNC(C)C(C)C -> C.CC(C)C(C)NC=O | 416 ± 3
COCNC(C)C(C)C -> C/C=N\COC.CCC | 449 ± 3
CCOC1=CCNC1 -> C=C.O=C1CCNC1 | 206 ± 2
CCOC1=CCNC1 -> CCO[C@H]1[C@H]2CN[C@H]21 | 338 ± 2
CCOC1=CCNC1 -> C=NC/C=C/OCC | 381 ± 2
CC1(C=S)[BH2-][OH+]1.COn1cnc(Br)c1 -> CON1[C@H]2C(Br)=N[C@@H]1S[C@@H]2[C@]1(C)[BH2-][OH+]1 | 54 ± 4
C=CCSCO.OC#CCP -> CC(CSCO)C(=C=O)CP | 74 ± 3
C=CCSCO.OC#CCP -> O=C=C(CP)CCCSCO | 79 ± 3
C=CCSCO.OC#CCP -> CC(CSCO)C(O)=C=CP | 123 ± 3
C=CCSCO.OC#CCP -> OCSCC1CCC(P)=C1O | 238 ± 3
CPCC(C)=C=O -> C=C(C)C(=O)PC | 139 ± 2
CPCC(C)=C=O -> CC1CP(C)C1=O | 206 ± 2
CPCC(C)=C=O -> C=C(C)C=O.C=P | 210 ± 2
CPCC(C)=C=O -> CC1CPCC1=O | 259 ± 2
CPCC(C)=C=O -> C=PC.CC#CO | 262 ± 2
FC1(F)OC=CNO1 -> N=CC=O.O=C(F)F | 94 ± 2